Isomers by computed energy, kcal/mol (electronic energies, gas phase; best shapes found; ±0.7 kcal/mol)

CC[C@@H]([SiH3])[C@@](C)(N)C(N)=S < C[C@@]1(N)[C@H]([SiH3])CC[C@@]1(N)S < C[C@@]1(N)[C@H]([SiH3])CC[C@@]1([NH3+])[S-]
0.0, 4.3, 16.9

---

CCC(=O)OCNC(=O)F < CCC1(F)OCNC(=O)O1 < CCC1(F)OCN=C(O)O1 < O[C@@]12CC[C@@](F)(OCN1)O2
0.0, 10.4, 19.7, 24.4

---

CCC(=N)C(Br)N(C)C < CC[C@]1([C@H](Br)NC)CN1 < CN(C)[C@@H](Br)[C@@]1(C)CN1
0.0, 11.1, 17.5

---

CC(C)=[O+]C(C)CC#N < CC(C)(C)O/C=C\C#[NH+] < CC(C)(C)/[O+]=C/CC#N < CC(C)(C)[OH+]/C=C\C#N < CC(C)(C)[OH+]/C=C/C#N
0.0, 8.5, 17.1, 27.0, 32.8